Hydrogen shift, calculated (gas phase, no zero-point energy; closed-shell steps only)

(barrier, reaction energy; kJ/mol)
O[C@H]1[SiH2]N2C[C@@H]1C(Br)=N2>>O[C@H]1[SiH-]N2C[C@@H]1C(Br)=[NH+]2  252 ± 3  203 ± 3
C[C@H]1SC2=C(CSC2)[C@H]1N>>CC1[SH+]C2=C(CSC2)[C-]1N  263 ± 3  243 ± 3
COC1=NCNCC1>>COC1=CC[NH2+]C[N-]1  268 ± 2  194 ± 2
FN(CCl)C1=NCNN1>>FN(CCl)C1=[NH+][N-]CN1  268 ± 3  132 ± 3
O=C1C=CCC12NS2>>[O-]C1=CC=CC12[NH2+]S2  283 ± 2  176 ± 2
CN1C=CC(=S)N(C)C1>>CN1C=[N+](C)C([S-])=CC1  288 ± 3  83 ± 3
CN1C=CC(=S)N(C)C1>>CN1C=CC([S-])[N+](C)=C1  298 ± 3  100 ± 3
C/N=C1/CC=COC1=C=S>>C[N-]C1=CC=COC1C#[S+]  312 ± 9  146 ± 9
CNOC1=NCC=C(C)N1C>>CNOC1=N[CH-]C=C(C)[NH+]1C  317 ± 9  215 ± 3
FC1=CN/C(=N\S)C1>>FC1=C[NH2+]C([N-]S)=C1  320 ± 2  156 ± 2